Calculated relative energies of isomers, eV (gas phase, no zero-point energy; best shapes found)

isomer,energy
C=[N+]([BH2-]F)CCF,0.00
BN(C)CC(F)F,0.35 ± 0.02
[BH3-][N+](=C)CC(F)F,1.65 ± 0.02

---

isomer,energy
NOC[C@H]1C(O)=CC[C@@H]1F,0.00
C=CC(=O)C(CF)CON,0.45 ± 0.03
C=C=C(O)C(CF)CON,1.55 ± 0.03

---

isomer,energy
CN(N)/P=N/S,0.00
CN(N)/P=[NH+]\[S-],0.38 ± 0.09
CN(N)/P=[NH+]/[S-],0.42 ± 0.09
NN1C[SH]=NP1,1.01 ± 0.09
CN(N)[PH]#[N+][S-],1.06 ± 0.09
CN([NH-])[PH]#[N+]S,1.28 ± 0.09
CN1[NH2+]S[N-]P1,1.53 ± 0.09

---

isomer,energy
CC(=O)C(=O)OCN,0.00
CNOC(=O)C(C)=O,1.73 ± 0.02
C=C(O)C(=O)ONC,1.88 ± 0.02
CN1OC(=O)C1(C)O,1.90 ± 0.02

---

isomer,energy
C=N/C(Br)=N/C,0.00
C=NC1(Br)CN1,0.62 ± 0.02
CN1N2CC12Br,2.33 ± 0.02
C[NH+]1N2[CH-]C21Br,4.72 ± 0.02

---

isomer,energy
CSB1CCN(C)C(Cl)O1,0.00
CSB1CCN(CCl)CO1,0.11 ± 0.03
C=NCOB(CCCl)SC,0.78 ± 0.03
COB(CC/N=C/Cl)SC,0.80 ± 0.03
C=NCCB(OCCl)SC,0.97 ± 0.03
CS[BH-]1CC[N+](CCl)=CO1,1.20 ± 0.03
C=CN(CCl)COBSC,1.24 ± 0.03
CS[B-]1=CC[NH+](CCl)CO1,2.60 ± 0.03

---

isomer,energy
CC[N+](S)=C=C[O-],0.00
CC[N+]([S-])=C=CO,0.12 ± 0.02
CCN(S)C#CO,0.39 ± 0.02

---

isomer,energy
CC1(CBr)CCC=N1,0.00
CC1=CCCNC1Br,0.00
CC1=C(Br)C(N)CC1,0.08 ± 0.02
C=C1CCCNC1Br,0.13 ± 0.02
C/C(=C\Br)CCC=N,0.83 ± 0.02
C=CNC(Br)C(=C)C,0.93 ± 0.02

---

isomer,energy
CC[C@]1([C@@H](C)CCl)CS1,0.00
C/C=C(\CS)C(Cl)CC,0.05 ± 0.03
C/C=C(\CS)C(C)CCl,0.13 ± 0.03

---

isomer,energy
O=C(F)C#CC(=O)S,0.00
O=C(S)C(=O)C#CF,1.18 ± 0.02
O=C(C#CF)C(O)=S,1.41 ± 0.03
OC1=C=C(F)OC1=S,1.59 ± 0.02